Loss of ethane, calculated (gas phase, no zero-point energy; products apart; closed-shell steps only; ±0.6 kcal/mol)

(reaction energy, barrier; kcal/mol)
CCB(CC)CSC → CC.CC[B-]1=C[S+]1C: 35, 60
CCC/C(Cl)=C(/C)N → C=C(Cl)C(C)=N.CC: 19, 72
CC[C@H]1/C(=C\N)C(=N)[C@H]1C → CC.CC1C=C(C=N)C1=N: 24, 78
CCC(=O)C(C)C(=O)C(N)=O → CC.CC1C(=O)NC(=O)C1=O: 6, 89
C=CNC(C)(CC)ON[SiH3] → C=C/N=C(/C)ON[SiH3].CC: 18, 101
CCC(=N)NN → CC.N#CNN: 23, 108